Calculated reactions, lowest barriers found (gas phase, electronic energies; reactants and products apart; machine-learned potential)

C=C(/N=C/O)C(C)C

| product | barrier (kcal/mol) | reaction energy (kcal/mol) |
|---|---|---|
| C=C(NC=O)C(C)C | 35.7 ± 0.6 | -9.6 ± 0.6 |
| CC(C)C1=NC(O)C1 | 37.3 ± 0.6 | 11.9 ± 0.6 |

C[C@@H]1C[C@H]2C(=O)C(=C=S)[C@@]12C

| product | barrier (kcal/mol) | reaction energy (kcal/mol) |
|---|---|---|
| CC1=CCC1C.O=C=C=C=S | 50.2 ± 0.8 | 16.1 ± 0.8 |

BrCC1C=N1.CCOC(N)=S

| product | barrier (kcal/mol) | reaction energy (kcal/mol) |
|---|---|---|
| CCOC(=N)S[C@@H]1N[C@H]1CBr | 9.1 ± 0.8 | -18.0 ± 0.8 |
| CCOC(=N)SN1CC1CBr | 38.1 ± 0.8 | -8.3 ± 0.8 |

C/C=C1\CN1C(C)=C=C=S

| product | barrier (kcal/mol) | reaction energy (kcal/mol) |
|---|---|---|
| C=C1N=C(C)C(=C=S)C1C | 28.5 ± 2.1 | -57.0 ± 0.7 |
| CC=C=C/N=C(/C)C=C=S | 40.2 ± 2.1 | -18.7 ± 0.7 |
| C/C=C1C=N\1.CC#CC=S | 63.1 ± 0.7 | 38.1 ± 0.7 |